Easiest reactions found, calculated (gas phase, electronic energies; products apart; closed-shell steps only; ±0.8 kcal/mol)

From CS(=O)(=O)/C=N/OC(=O)CC=O

| product | reaction energy (kcal/mol) | barrier (kcal/mol) | kind |
|---|---|---|---|
| CS(=O)(O)=C=NOC(=O)CC=O | +45.0 | 58.2 | [1,3] hydrogen shift |
| C=S(=O)(O)/C=N/OC(=O)CC=O | +44.7 | 65.2 | [1,3] hydrogen shift |

* * *

From CC(=O)O/N=C/Oc1ccccc1

| product | reaction energy (kcal/mol) | barrier (kcal/mol) | kind |
|---|---|---|---|
| CC(=O)O.N#COc1ccccc1 | -23.8 | 47.1 | loss of acetic acid |
| C=C(O)O/N=C/Oc1ccccc1 | +22.7 | 73.3 | [1,3] hydrogen shift |

* * *

From C/C=N/OC(=O)CC(C)(C)C

| product | reaction energy (kcal/mol) | barrier (kcal/mol) | kind |
|---|---|---|---|
| CC#N.CC(C)(C)CC(=O)O | -35.4 | 54.5 |  |